Calculated reaction path (gas phase, electronic energies; ±6 kJ/mol)

CO[C@H]1O[C@@]1(C=S)OC → COC(=O)/C(=C\S)OC

Reactant (Å):
C -2.37 0.49 0.97
O -1.14 1.18 1.05
C -0.49 1.16 -0.15
O 0.89 1.38 -0.08
C 0.47 0.07 -0.46
C 0.75 -0.32 -1.86
S 0.95 0.70 -3.10
O 0.61 -0.92 0.47
C 1.98 -1.16 0.80
H -2.87 0.61 1.92
H -2.21 -0.57 0.77
H -3.00 0.91 0.18
H -1.00 1.66 -0.97
H 0.77 -1.40 -2.02
H 2.43 -0.26 1.22
H 1.97 -1.95 1.54
H 2.54 -1.48 -0.08

Transition state (Å), 170 kJ/mol above it:
C -2.37 0.63 0.50
O -1.25 1.33 1.02
C -0.15 1.27 0.21
O 0.92 1.84 0.62
C 0.38 -0.15 -0.19
C 0.40 -0.41 -1.54
S -0.03 0.76 -2.66
O 0.76 -0.96 0.78
C 2.13 -1.36 0.77
H -3.20 0.82 1.18
H -2.17 -0.45 0.47
H -2.62 0.98 -0.50
H -0.43 1.58 -0.92
H 0.51 -1.44 -1.85
H 2.75 -0.49 1.01
H 2.24 -2.13 1.52
H 2.40 -1.75 -0.21

Product (Å), at -134 kJ/mol:
C -1.55 0.26 1.53
O -0.53 1.22 1.24
C 0.08 1.22 0.04
O 0.58 2.24 -0.37
C 0.15 -0.06 -0.72
C 0.15 -0.13 -2.06
S 0.10 1.13 -3.26
O 0.16 -1.24 -0.01
C 1.32 -1.39 0.81
H -2.28 0.79 2.15
H -1.14 -0.58 2.09
H -2.03 -0.10 0.63
H 0.31 2.14 -2.41
H 0.15 -1.13 -2.49
H 1.38 -0.58 1.54
H 1.21 -2.34 1.32
H 2.22 -1.39 0.19

Bond lengths, start to saddle to product (Å; atoms in order): C3-H13 1.09, 1.20, 2.62; O4-C5 1.43, 2.21, 2.37; S7-H13 3.04, 1.97, 1.34